Easiest reactions found, calculated (gas phase, no zero-point energy; relative to separate molecules; products apart, ions in contact; machine-learned potential)

{
 "reactant": "CC12CCNC1=C(O)CO2",
 "reactions_ev": [
  {
   "product": "CC1=C(C(O)C=O)NCC1",
   "barrier": 2.38,
   "reaction_energy": -0.41,
   "error": 0.03
  },
  {
   "product": "C[C@]12CCN=C1[C@@H](O)CO2",
   "barrier": 2.64,
   "reaction_energy": -0.32,
   "error": 0.03
  },
  {
   "product": "C[C@]12CCN[C@@H]1C(=O)CO2",
   "barrier": 2.66,
   "reaction_energy": -0.01,
   "error": 0.03
  },
  {
   "product": "C[C@]12CC=[NH+][C-]1[C@H](O)CO2",
   "barrier": 3.09,
   "reaction_energy": 1.21,
   "error": 0.03,
   "type": "hydrogen shift"
  },
  {
   "product": "CCC1(C)OCC(=O)C1=N",
   "barrier": 3.28,
   "reaction_energy": -0.5,
   "error": 0.09
  },
  {
   "product": "C=NC1=C(O)COC1(C)C",
   "barrier": 4.61,
   "reaction_energy": 0.04,
   "error": 0.03
  }
 ]
}

---

{
 "reactant": "C[C@H]1NO[C@@]1(Br)[C@H](C)O",
 "reactions_ev": [
  {
   "product": "Br.C/C(O)=C1/ONC1C",
   "barrier": 1.5,
   "reaction_energy": 0.98,
   "error": 0.03,
   "type": "loss of hydrogen bromide"
  },
  {
   "product": "CC(O)C(=O)Br.CC=N",
   "barrier": 1.83,
   "reaction_energy": -1.48,
   "error": 0.09,
   "type": "retro-[2+2] cycloaddition"
  },
  {
   "product": "C=C[C@]1(Br)ON[C@@H]1C.O",
   "barrier": 3.38,
   "reaction_energy": 0.73,
   "error": 0.03,
   "type": "loss of water"
  }
 ]
}

---

{
 "reactant": "NC(=O)C[SiH3].[CH2-][S+](C)C",
 "reactions_ev": [
  {
   "product": "C[S+](C)C.N=C([O-])C[SiH3]",
   "barrier": -0.03,
   "reaction_energy": -0.47,
   "error": 0.03,
   "type": "hydrogen transfer between molecules"
  },
  {
   "product": "[CH2-][S+](C)C[SiH2]CC(N)=O.[H][H]",
   "barrier": 3.1,
   "reaction_energy": -0.02,
   "error": 0.03
  }
 ]
}